Calculated relative energies of isomers, kcal/mol (gas phase, no zero-point energy; best shapes found; ±0.6 kcal/mol)

isomer,energy
OC1CO[SiH2]C1,0.0
O=CC(O)C[SiH3],33.6
O/C=C(/O)C[SiH3],42.9

isomer,energy
C#CCC(O)S(C)(=O)=O,0.0
C=C1CC(O)S(=C)(=O)O1,21.2
C=S1(=O)OC=CCC1O,23.5
CS1(=O)=C(O)CC=CO1,36.9
C#CCC(O)S(=C)(=O)O,46.4
C#CCC(O)=S(C)(=O)O,53.6